Calculated reaction energies (gas phase, electronic energies; products apart; closed-shell steps only; ±0.7 kcal/mol)

Reactant: CCC1=C[C@@H]1CC#C[C@H](N)O
Product: CCC1=CC1CC#CC=N.O
Reaction energy: 8.9 kcal/mol

Reactant: CCC1=C[C@@H]1CC#C[C@H](N)O
Product: C#CCC1C=C1CC.NC=O
Reaction energy: -0.9 kcal/mol

Reactant: CCC1=C[C@@H]1CC#C[C@H](N)O
Product: C#CCC1C=C1CC.N=CO
Reaction energy: 9.8 kcal/mol

Reactant: CC(NO)ON(C)CO
Product: C=NCO.CC(O)NO
Reaction energy: -15.2 kcal/mol

Reactant: CC(NO)ON(C)CO
Product: C/N=C/O.CC(O)NO
Reaction energy: -29.4 kcal/mol

Reactant: CC(NO)ON(C)CO
Product: C=O.CNOC(C)NO
Reaction energy: 21.3 kcal/mol